Easiest reactions found, calculated (gas phase, no zero-point energy; products apart; closed-shell steps only; machine-learned potential)

product, barrier, reaction energy (kcal/mol)

# C=C(OC)[C@@H](Cl)[Si@H](C)SC
C=C(OC)[C@H](C)[Si@@H](Cl)SC	51 ± 1	-32 ± 1
C=C(/C=[Si](/C)SC)OC.Cl	68 ± 2	+31 ± 1
C=C=C(Cl)[SiH](C)SC.CO	72 ± 1	+30 ± 1
CCC(=O)[C@@H](Cl)[Si@H](C)SC	75 ± 1	-22 ± 1
C=C[C@@H](Cl)[Si@@](C)(OC)SC	77 ± 1	-36 ± 1
C=C(OC)C(Cl)[SiH2]C.C=S	79 ± 1	+51 ± 1

# BN(/N=C/C=C\O)SC
BN(N/C=C\C=O)SC	8 ± 1	+2 ± 1
BN(NC=C=CO)SC	82 ± 1	+35 ± 1
C/[S+]=N/[BH-]=N\C=C\CO	109 ± 2	+19 ± 2
B=[N+]([N-]/C=C/CO)SC	109 ± 2	+77 ± 2

# CC(C)C(C)(N)CCCl
C=CC(C)(N)C(C)C.Cl	57 ± 1	+18 ± 1
C=C(CCCl)C(C)C.N	74 ± 1	+15 ± 1
C[C@@H]1CCC[C@@]1(C)N.Cl	75 ± 1	+1 ± 1
C=CCl.C[C-]([NH3+])C(C)C	88 ± 1	+92 ± 1
CC(=N)C(C)C.CCCl	98 ± 1	+13 ± 1
CC(=N)CCCl.CCC	98 ± 1	+14 ± 1
CC(C)C(C)(CN)CCl	117 ± 1	+3 ± 1